Calculated relative energies of isomers, kcal/mol (gas phase, no zero-point energy; best shapes found; ±0.6 kcal/mol)

C=C(C(O)=S)C(Cl)CP  0.0
O=C(S)[C@]1(Cl)C[C@H]1CP  2.9
OC(=S)[C@]1(Cl)C[C@H]1CP  5.9